Loss of ethylene, calculated reaction energy and barrier (gas phase, electronic energies; products apart; closed-shell steps only; machine-learned potential)

(reaction energy, barrier; kcal/mol)
CCC(C)=C=C=NC | C=C.CC#C/C=N/C | 21.7 ± 0.6 | 54.0 ± 0.6
C=C(O)N(S)CC | C/C(O)=N\S.C=C | 7.2 ± 0.5 | 55.2 ± 0.5
CC[C@H](C=O)[C@H](C)O | C=C.CC(O)/C=C/O | 35.4 ± 0.3 | 64.2 ± 0.3
CC(C)SCC[SiH3] | C=C.CC(C)S[SiH3] | 10.2 ± 0.5 | 54.2 ± 0.5
CCOC(O)Cl | C=C.OC(O)Cl | 19.0 ± 0.4 | 70.0 ± 0.4
C=C(CCl)N(CC)NC | C=C.CN/N=C(\C)CCl | 9.6 ± 0.7 | 53.4 ± 0.7
CCC(C)C#C[SiH2]NC | C=C.CC=C=C[SiH2]NC | 32.3 ± 0.7 | 62.6 ± 0.7
C=C1ONSC1CC | C=C.CC1=CSNO1 | 25.5 ± 0.6 | 63.9 ± 0.6
CCC/C=C/NCN | C=C.C=CCNCN | 31.7 ± 0.6 | 66.3 ± 0.6
CCC(C#CCNN)CN | C=C.NCC=C=CCNN | 28.4 ± 0.7 | 62.2 ± 0.7